Calculated reactions, lowest barriers found (electronic energies, gas phase; products apart; closed-shell steps only; from a machine-learned potential, ±3 kJ/mol)

# Nc1ccc(C(=O)CCC(=O)CF)cc1

| product | barrier (kJ/mol) | reaction energy (kJ/mol) | kind |
|---|---|---|---|
| N=C1C=CC(C(=O)CCC(=O)CF)=CC1 | 342 | +125 | [1,3] hydrogen shift |


# CC(=O)C(=O)CCC(=O)F

| product | barrier (kJ/mol) | reaction energy (kJ/mol) | kind |
|---|---|---|---|
| CC1(O)OC(F)=CCC1=O | 186 | +77 |  |
| CC(=O)C1(O)CC=C(F)O1 | 223 | +89 |  |
| CC(=O)C1=CCC(O)(F)O1 | 233 | +41 |  |
| CC1(O)O/C1=C/CC(=O)F | 249 | +155 |  |
| CC(=O)C(=O)CC=C=O.F | 266 | +143 | loss of hydrogen fluoride |